Calculated barriers (gas phase, no zero-point energy)

CC1=CS[C@@:1](C)([Cl:2])[C@@H:3]1C → Cc1cs[c:1](C)[c:3]1C.[ClH:2] (loss of hydrogen chloride): broken C1-Cl2, C3-H4; formed Cl2-H4; barrier 31.2 ± 0.6 kcal/mol

C[C@@H]1[C:1](C)=C[S:2][C@@:3]1(C)Cl → C[C@@H]1[C@:1](C)(C=[S:2])[C@@:3]1(C)Cl ([1,3] shift of a group): broken S2-C3; formed C1-C3; barrier 60.9 ± 2.1 kcal/mol

CC1=C[S:1][C@:2](Cl)([CH3:3])[C@@H]1C → C/C(=C/[SH:1])C(C)[C:2](Cl)=[CH2:3] (rearrangement): broken S1-C2, C3-H4; formed S1-H4; barrier 62.1 ± 2.1 kcal/mol

C[C@@H]1[C:1](C)=C[S:2][C@:3]1(Cl)[CH3:4] → C[C@H]([C@@H:1](C)C=[S:2])[C:3](Cl)=[CH2:4] (rearrangement): broken S2-C3, C4-H5; formed C1-H5; barrier 69.8 ± 0.6 kcal/mol

CC1=C[S:1][C@@:2](C)(Cl)[C@@H:3]1C → C/C(C=[S:1])=[C:3](\C)[CH:2](C)Cl (rearrangement): broken S1-C2, C3-H4; formed C2-H4; barrier 81.1 ± 0.8 kcal/mol

CC1=C[S:1][C@@:2](C)(Cl)[C@@H:3]1[CH3:4] → C/C(C=[S:1])=[CH:3]/[C:2](C)(Cl)[CH3:4] (rearrangement): broken S1-C2, C3-C4; formed C2-C4; barrier 84.3 ± 0.8 kcal/mol